Calculated reactions (gas phase, electronic energies; machine-learned potential, ±3 kJ/mol)

C=CC(OC(C)=N)C(C)C
* CC(=O)NC/C=C/C(C)C, barrier 163 kJ/mol
* C=CC=C(C)C.CC(N)=O, barrier 213 kJ/mol
* C=C1N[C@H](C)[C@@H](C(C)C)O1, barrier 238 kJ/mol
* C/C=C\OC(C)=N.C=CC, barrier 248 kJ/mol
* C=CC(O)C(C)C.CC#N, barrier 273 kJ/mol
* CC1=N[C@H](C)[C@@H](C(C)C)O1, barrier 309 kJ/mol
* C.C=CC(OC#N)C(C)C, barrier 443 kJ/mol

C=CC(CC(=O)O)OC(C)=N
* CC(=O)NC/C=C\CC(=O)O, barrier 162 kJ/mol
* CC(=O)NC/C=C/CC(=O)O, barrier 162 kJ/mol
* C=C/C=C/C(=O)O.CC(=N)O, barrier 251 kJ/mol
* CC(=N)O[C@H]1C=C(O)O[C@H]1C, barrier 309 kJ/mol
* CC(=N)OC1=CCC(O)(O)C1, barrier 321 kJ/mol
* C=CC(C)OC(C)=N.O=C=O, barrier 327 kJ/mol

C=CC(S)OC(C)=N
* C=CC=S.CC(N)=O, barrier 169 kJ/mol
* CC(=O)NC/C=C/S, barrier 174 kJ/mol
* C=CC=S.CC(=N)O, barrier 211 kJ/mol
* C=C1N[C@H](C)[C@H](S)O1, barrier 250 kJ/mol
* C=CC(O)S.CC#N, barrier 266 kJ/mol
* C=CC(S)OC(=C)N, barrier 310 kJ/mol
* CC1=N[C@H](C)[C@@H](S)O1, barrier 326 kJ/mol